Loss of hydrogen bromide, calculated barrier and reaction energy (gas phase, no zero-point energy; reactants and products apart; closed-shell steps only; machine-learned potential, ±3 kJ/mol)

(barrier, reaction energy; kJ/mol)
C=C(OC(C)=O)OC(O)Br | Br.C=C(OC=O)OC(C)=O | 71 | 3
CC1OCCP1.N=CC(O)Br | Br.CC1OCCP1.N=CC=O | 83 | 66
N=C=C1C[C@H](N)[C@H]1[C@@H](O)Br | Br.N=C=C1C[C@H](N)[C@H]1C=O | 122 | 65
C=C(Cl)C(O)Br.C=C=C1CC1=C | Br.C=C(Cl)C=O.C=C=C1CC1=C | 176 | 46
COC1CC/C1=C(/O)Br | Br.COC1CCC1=C=O | 183 | 60
C/C(Br)=C(/N)[SiH3] | Br.C=C=C(N)[SiH3] | 236 | 151